[4+2] cycloaddition, calculated barrier (gas phase, no zero-point energy; relative to separate molecules; closed-shell steps only; ±0.9 kcal/mol)

barrier in kcal/mol
C=CC1=CNC1.FC1C=CN=C1 → F[C@H]1[C@H]2N=C[C@@H]1C[C@@H]2C1=CNC1: 13
NC1=NOCC1.O=Cc1cnc[nH]1 → N[C@]12CCON1[C@@H]1N=CNC1=CO2: 36
C#CC(=N)C=O.N=C1OCNO1 → O=CC1=C=CC2(NN1)OCNO2: 57
C=CC1=CNC1.FC1C=CN=C1 → F[C@H]1C=N[C@@H]2CC=C3CN[C@@H]3[C@H]12: 15
C=NC1=CC1C.N=COCO → C[C@H]1C2=NCN[C@@H](OCO)[C@@H]21: 27
O=C1C/C1=C\Cl.OC1=COCC1 → O[C@]12CCO[C@H]1[C@H](Cl)C1=C(C1)O2: 23